Calculated start, saddle point and product (gas phase, no zero-point energy; ±0.5 kcal/mol)

C#CC=O.CC#[O+] → CC(=[OH+])C=C=C=O (addition)

12
reactant, positions in Å
C -1.2 -2.1 -0.8
O -1.6 -3.3 -0.8
C -0.3 -1.6 0.2
C 0.5 -1.3 1.0
H -1.6 -1.5 -1.6
H 1.1 -1.1 1.8
C 0.8 2.0 0.5
C 0.1 1.4 -0.6
O -0.5 1.1 -1.5
H 0.9 3.0 0.3
H 0.2 1.7 1.4
H 1.8 1.5 0.5

12
transition state, 13.6 kcal/mol above the reactant
C -1.3 -2.0 -1.0
O -1.8 -3.0 -1.3
C -0.4 -1.7 0.1
C 0.3 -0.8 0.6
H -1.3 -1.0 -1.5
H 1.0 -0.7 1.5
C 0.8 1.8 0.7
C 0.1 0.8 -0.2
O -0.4 0.8 -1.2
H 0.7 2.7 0.2
H 0.4 1.7 1.7
H 1.9 1.5 0.7

12
product, -29.8 kcal/mol relative to the reactant
C -1.1 -2.7 -0.6
O -1.5 -3.7 -0.8
C -0.8 -1.4 -0.6
C -0.0 -0.7 0.2
H -1.0 0.4 -1.5
H 0.5 -1.1 1.1
C 0.9 1.6 0.7
C 0.1 0.7 -0.1
O -0.5 1.2 -1.1
H 0.9 2.7 0.3
H 0.6 1.6 1.8
H 2.0 1.3 0.8

Changing bonds at start, saddle and product (Å; atoms numbered as listed): C1-H5 1.10, 1.13, 3.23; C4-C8 3.19, 1.78, 1.47; H5-O9 2.78, 2.07, 1.00


C/C(CCN)=N\C(=N)N → C=C(C)NC(=N)N.C=N

21
reactant, positions in Å
C 0.3 1.6 -0.5
C -0.2 0.2 -0.5
C -1.7 -0.0 -0.4
C -2.2 0.4 1.0
N -1.6 -0.3 2.2
N 0.5 -0.9 -0.5
C 1.9 -0.8 -0.5
N 2.5 -0.2 0.5
N 2.5 -1.3 -1.6
H 1.2 1.7 -1.0
H 0.4 1.9 0.5
H -0.4 2.2 -1.0
H -2.0 -1.1 -0.5
H -2.2 0.6 -1.1
H -3.3 0.3 1.1
H -2.0 1.5 1.2
H -1.8 -1.3 2.1
H -0.6 -0.2 2.1
H 3.5 -0.3 0.4
H 3.4 -1.6 -1.5
H 1.9 -2.0 -2.1

21
transition state, 44.9 kcal/mol above the reactant
C 0.4 1.4 -1.1
C -0.4 0.2 -0.8
C -1.8 0.2 -0.8
C -2.1 0.3 1.4
N -1.1 -0.4 1.9
N 0.1 -0.9 -0.2
C 1.5 -0.8 0.1
N 2.0 -0.4 1.2
N 2.2 -1.3 -1.0
H 1.2 1.2 -1.8
H 0.8 1.8 -0.2
H -0.3 2.2 -1.6
H -2.4 -0.7 -0.8
H -2.3 1.1 -1.2
H -3.0 -0.2 1.2
H -2.1 1.4 1.5
H -0.5 -0.9 1.0
H -0.3 0.2 2.2
H 3.0 -0.6 1.2
H 3.2 -1.5 -0.9
H 1.7 -1.9 -1.6

21
product, +19.3 kcal/mol relative to the reactant
C 0.3 1.1 -2.4
C -0.5 0.1 -1.5
C -1.7 -0.3 -1.8
C -1.9 0.0 3.6
N -1.2 -0.1 2.5
N 0.0 -0.2 -0.2
C 1.3 -0.3 0.2
N 1.6 -0.1 1.4
N 2.3 -0.5 -0.8
H 1.2 0.6 -2.9
H 0.7 1.9 -1.8
H -0.3 1.4 -3.2
H -2.3 -1.0 -1.2
H -2.1 0.0 -2.8
H -3.0 -0.1 3.6
H -1.4 0.2 4.5
H -0.6 -0.2 0.5
H -0.2 -0.0 2.6
H 2.6 -0.3 1.6
H 3.2 -0.8 -0.5
H 1.9 -1.1 -1.5

Bond lengths, start to saddle to product (Å; atoms in order): C3-C4 1.54, 2.24, 5.42; N5-H17 1.01, 1.24, 2.04; N6-H17 3.48, 1.30, 1.01